Lowest calculated barriers found (gas phase, electronic energies; reactants and products apart; closed-shell steps only; machine-learned potential)

# N[C@H]([C@H]1C[C@@H]1O)C(Cl)(Cl)Cl

| product | barrier (kcal/mol) | reaction energy (kcal/mol) | kind |
|---|---|---|---|
| Cl.NC(=C(Cl)Cl)[C@H]1C[C@@H]1O | 58.3 ± 0.7 | 9.3 ± 0.7 | loss of hydrogen chloride |
| C[C@@H](C=O)[C@@H](N)C(Cl)(Cl)Cl | 72.0 ± 0.7 | -15.0 ± 0.7 |  |
| NC(/C=C/CO)C(Cl)(Cl)Cl | 78.5 ± 2.1 | -4.2 ± 0.7 |  |
| NC(C1C=C1)C(Cl)(Cl)Cl.O | 86.4 ± 0.7 | 37.3 ± 0.7 | loss of water |

# SC1=C2CCN=C(Cl)C12

| product | barrier (kcal/mol) | reaction energy (kcal/mol) | kind |
|---|---|---|---|
| S[C]C1=CC(Cl)=NCC1 | 17.0 ± 0.6 | 2.4 ± 0.7 | ring opening |
| S=C=C1C=C(Cl)NCC1 | 38.9 ± 0.7 | -34.8 ± 0.6 |  |
| C=N[C@]1(Cl)[C@@H]2C(=C)[C@@]21S | 48.4 ± 0.7 | 21.3 ± 0.6 | [3,3] sigmatropic shift |
| S=C=C1CCN=C(Cl)C1 | 48.8 ± 0.6 | -35.3 ± 0.6 |  |
| C=C=C(S)/C=C(\Cl)N=C | 50.0 ± 0.7 | -0.9 ± 0.6 |  |

# CC1C=C(F)SP(C)O1

| product | barrier (kcal/mol) | reaction energy (kcal/mol) | kind |
|---|---|---|---|
| C=POC(C)CC(F)=S | 48.6 ± 0.6 | 23.8 ± 0.7 |  |
| C[C@H]1OP(C)[C@@H]1C(F)=S | 53.8 ± 0.7 | 15.2 ± 0.7 | [1,3] shift of a group |
| CPO/C(C)=C\C(F)=S | 75.0 ± 0.6 | 23.1 ± 0.7 |  |
| CC1C#CSP(C)O1.F | 80.2 ± 0.6 | 49.2 ± 0.6 | loss of hydrogen fluoride |

# CCC(O)=C=C(C)NC

| product | barrier (kcal/mol) | reaction energy (kcal/mol) | kind |
|---|---|---|---|
| CCC([O-])=C=C(C)[NH2+]C | 35.5 ± 0.6 | 29.8 ± 0.6 | [1,5] hydrogen shift |
| C=N.CC#CC(O)CC | 56.3 ± 0.6 | 25.2 ± 0.6 |  |
| CC=C=C=C(C)NC.O | 74.5 ± 0.6 | 20.6 ± 0.6 | loss of water |
| CC/C(O)=C(/C)C(C)=N | 75.8 ± 0.7 | -23.6 ± 0.6 | [1,3] shift of a group |

# C#CCC(C)(C#CSN)SC

| product | barrier (kcal/mol) | reaction energy (kcal/mol) | kind |
|---|---|---|---|
| C=C=CC(=C=C(C)SC)SN | 36.0 ± 0.8 | -6.9 ± 0.8 | [3,3] sigmatropic shift |
| C#CCC(C)=C=CSN.C=S | 42.5 ± 0.8 | 26.0 ± 0.8 |  |
| C=C(C#CSN)SC.C=C=C | 60.4 ± 0.8 | 21.9 ± 0.8 |  |
| C[S+]1C=C2CC1(C)[C-]=C2SN | 73.5 ± 0.8 | 62.4 ± 0.8 |  |

# C1=NPCO1.CS/C(O)=N\N

| product | barrier (kcal/mol) | reaction energy (kcal/mol) | kind |
|---|---|---|---|
| CSC(=O)N(N)C1NPCO1 | 6.7 ± 0.8 | -26.7 ± 0.8 | addition |
| CS/C(O)=N\NC1NPCO1 | 43.8 ± 0.8 | -13.5 ± 0.8 | addition |

# N[C@H]1CP(N)[C@H](O)C1=O

| product | barrier (kcal/mol) | reaction energy (kcal/mol) | kind |
|---|---|---|---|
| N=PCC(N)/C(O)=C/O | 36.6 ± 0.7 | 27.7 ± 0.6 |  |
| NC([C]O)CP(=[NH2+])=C[O-] | 72.2 ± 0.6 | 64.2 ± 0.6 |  |
| NC1=C(O)C(O)P(N)C1 | 76.2 ± 0.6 | 3.7 ± 0.6 | [1,3] hydrogen shift |
| NC1CP(N)C(O)=C1O | 79.5 ± 0.6 | 1.7 ± 0.6 | [1,3] hydrogen shift |
| N=CCP(N)C(O)[C]O | 84.6 ± 0.6 | 65.0 ± 0.6 |  |
| CP(N)C(O)C(=O)C=N | 103.7 ± 0.6 | 13.1 ± 0.6 |  |

# C=NCC(C)(O)N(O)OC

| product | barrier (kcal/mol) | reaction energy (kcal/mol) | kind |
|---|---|---|---|
| C=NCC(C)(O)N=O.CO | 44.8 ± 0.7 | -1.2 ± 0.7 | loss of methanol |
| C=NC.CON(O)C(C)=O | 55.0 ± 0.7 | 12.9 ± 0.7 |  |
| C=NCC(=C)N(O)OC.O | 82.1 ± 0.7 | 23.8 ± 0.7 | loss of water |